Lowest calculated barriers found (gas phase, electronic energies; reactants and products apart; closed-shell steps only; ±0.6 kcal/mol)

From C=CC([SiH3])(CO)ON
* C=CC(=O)CO.N[SiH3], barrier 35.6 kcal/mol; energy change -52.2 kcal/mol
* C=CC(N)(CO)O[SiH3], barrier 39.1 kcal/mol; energy change -67.3 kcal/mol
* C/C=C(/[SiH3])ON.C=O, barrier 42.2 kcal/mol; energy change 12.6 kcal/mol
* C/C=C(\[SiH3])CO.N=O, barrier 43.3 kcal/mol; energy change 22.6 kcal/mol
* C[C@@H]1[SiH2][C@]1(CO)ON, barrier 54.7 kcal/mol; energy change 8.7 kcal/mol
* C[C@@H]1OC[C@]1([SiH3])ON, barrier 74.6 kcal/mol; energy change 6.4 kcal/mol

From CC[SiH2]Cl.c1ccoc1
* CC[Si@@H](Cl)[C@@H]1C=CCO1, barrier 36.4 kcal/mol; energy change -8.6 kcal/mol
* CC[SiH2][C@@H]1C=CO[C@@H]1Cl, barrier 49.0 kcal/mol; energy change 23.7 kcal/mol
* CC[SiH](Cl)c1ccco1.[H][H], barrier 65.6 kcal/mol; energy change 0.6 kcal/mol
* CC[Si@@H](Cl)[C@H]1CC=CO1, barrier 74.7 kcal/mol; energy change -10.9 kcal/mol

From C=CC=C.[SiH3][SiH2]Cl
* C/C=C\C[SiH]([SiH3])Cl, barrier 28.9 kcal/mol; energy change -32.9 kcal/mol
* C/C=C\C[SiH2][SiH2]Cl, barrier 29.1 kcal/mol; energy change -30.3 kcal/mol
* [SiH3]C/C=C\C[SiH2]Cl, barrier 43.3 kcal/mol; energy change -31.6 kcal/mol
* C=CC(Cl)C[SiH2][SiH3], barrier 43.9 kcal/mol; energy change 7.3 kcal/mol
* C/C=C/C[SiH2][SiH2]Cl, barrier 47.2 kcal/mol; energy change -30.8 kcal/mol
* [SiH3]C/C=C/C[SiH2]Cl, barrier 58.0 kcal/mol; energy change -31.4 kcal/mol

From BO.Cl[SiH2]C1CC1
* [BH3-][OH+][SiH](Cl)C1CC1, barrier 16.9 kcal/mol; energy change -5.4 kcal/mol
* Cl[BH2-][OH+][SiH2]C1CC1, barrier 18.9 kcal/mol; energy change -0.5 kcal/mol
* BO[SiH2]C1CC1.Cl, barrier 22.0 kcal/mol; energy change 2.6 kcal/mol
* OBCl.[SiH3]C1CC1, barrier 27.4 kcal/mol; energy change 1.4 kcal/mol
* BO[SiH](Cl)C1CC1.[H][H], barrier 36.0 kcal/mol; energy change -20.5 kcal/mol
* CCC(BO)[SiH2]Cl, barrier 45.3 kcal/mol; energy change -41.3 kcal/mol

From CC1CNNC(=N)O1
* CC1CNN=C(N)O1, barrier 43.9 kcal/mol; energy change -8.7 kcal/mol
* C=CCNNC(N)=O, barrier 48.9 kcal/mol; energy change -8.8 kcal/mol
* C=CCNNC(=N)O, barrier 62.0 kcal/mol; energy change 4.9 kcal/mol
* CC(C=N)OC(=N)N, barrier 64.8 kcal/mol; energy change -18.8 kcal/mol
* C/C=C\NNC(N)=O, barrier 65.9 kcal/mol; energy change -12.4 kcal/mol
* CC(O)CNNC#N, barrier 69.5 kcal/mol; energy change 12.2 kcal/mol
* C[C@@H]1CN2N[C@]2(N)O1, barrier 76.1 kcal/mol; energy change 12.3 kcal/mol
* CC(O)CNN=C=N, barrier 76.5 kcal/mol; energy change 17.3 kcal/mol
* CC1[CH-]N[NH2+]C(=N)O1, barrier 82.1 kcal/mol; energy change 81.6 kcal/mol

From C#N.CC(=O)O[SiH2]Cl
* CC(=O)O/C=N\[SiH2]Cl, barrier 32.5 kcal/mol; energy change 5.4 kcal/mol
* CC(=O)O[SiH2]/N=C\Cl, barrier 34.9 kcal/mol; energy change 6.4 kcal/mol
* C=C(OC=N)O[SiH2]Cl, barrier 45.9 kcal/mol; energy change 19.7 kcal/mol
* CC(O)(C#N)O[SiH2]Cl, barrier 52.2 kcal/mol; energy change 1.0 kcal/mol